Easiest reactions found, calculated (gas phase, no zero-point energy; products apart; ±0.6 kcal/mol)

C/C=C(S)\C=C(\C)S
- CC/C(S)=C\C(C)=S: reaction energy -1.9 kcal/mol, Ea = 21.5 kcal/mol
- C/C=C(/S)CC(C)=S: reaction energy 1.4 kcal/mol, Ea = 47.6 kcal/mol
- C.C/C=C(/S)C=C=S: reaction energy 23.3 kcal/mol, Ea = 102.1 kcal/mol